Calculated barriers (gas phase, no zero-point energy)

reactant: C=NC1=C(C)C(Br)=CC1
product: C=NC1C=CC(Br)=C1C
barrier: 144 ± 3 kJ/mol

reactant: C=NC1=C(C)C(Br)=CC1
product: C=NC1=CCC(Br)=C1C
barrier: 147 ± 3 kJ/mol

reactant: C=NC1=C(C)C(Br)=CC1
product: C=C1C(Br)=CC/C1=N/C
barrier: 158 ± 3 kJ/mol

reactant: C=NC1=C(C)C(Br)=CC1
product: CC12CN=C1CC=C2Br
barrier: 201 ± 3 kJ/mol

reactant: C=NC1=C(C)C(Br)=CC1
product: CC1=C(Br)C2CN=C1C2
barrier: 333 ± 3 kJ/mol

reactant: C=NC1=C(C)C(Br)=CC1
product: CC1=C(Br)CCC12C=N2
barrier: 366 ± 3 kJ/mol

reactant: C=C[C@@H](C)[C@@H](C)[C@](C)(N)CBr
product: C[C@H]1[C@@H](C)[C@@](C)(CBr)N[C@@H]1C
barrier: 225 ± 3 kJ/mol

reactant: C=C[C@@H](C)[C@@H](C)[C@](C)(N)CBr
product: C[C@@H]1[C@H](C)N[C@](C)(CBr)[C@@H]1C
barrier: 282 ± 3 kJ/mol

reactant: C=C[C@@H](C)[C@@H](C)[C@](C)(N)CBr
product: C=C[C@@H](C)[C@@H](C)[C@](C)([NH3+])[CH-]Br
barrier: 291 ± 3 kJ/mol

reactant: C=C[C@@H](C)[C@@H](C)[C@](C)(N)CBr
product: C=CC(C)/C(C)=C(/C)CBr.N
barrier: 322 ± 3 kJ/mol

reactant: CC1=CNC1(C)S
product: C/C(S)=C(/C)C=N
barrier: 108 ± 2 kJ/mol

reactant: CC1=CNC1(C)S
product: CC(=S)/C(C)=C\N
barrier: 112 ± 2 kJ/mol

reactant: CC1=CNC1(C)S
product: C/C(S)=C(\C)C=N
barrier: 139 ± 2 kJ/mol

reactant: CC1=CNC1(C)S
product: C[C@@H]1C=[NH+][C@@]1(C)[S-]
barrier: 151 ± 2 kJ/mol

reactant: CC1=CNC1(C)S
product: CC1=CN=C1C.S
barrier: 247 ± 2 kJ/mol

reactant: CC1=CNC1(C)S
product: C/C=C/NC(C)=S
barrier: 261 ± 9 kJ/mol

reactant: CC1=CNC1(C)S
product: C=C1NC=C1C.S
barrier: 268 ± 2 kJ/mol

reactant: CC(N)(CN)CC(N)=O
product: C=C(N)O.CC(=N)CN
barrier: 195 ± 3 kJ/mol

reactant: CC(N)(CN)CC(N)=O
product: CC(N)(CN)CC(=N)O
barrier: 202 ± 3 kJ/mol

reactant: CC(N)(CN)CC(N)=O
product: CC(N)(/C=C(\N)O)CN
barrier: 263 ± 3 kJ/mol

reactant: CC(N)(CN)CC(N)=O
product: CC(N)(/C=C(/N)O)CN
barrier: 305 ± 3 kJ/mol

reactant: CC(N)(CN)CC(N)=O
product: C.N=C(CN)CC(N)=O
barrier: 363 ± 9 kJ/mol

reactant: CC(N)(CN)CC(N)=O
product: CC(=N)CC(N)=O.CN
barrier: 431 ± 3 kJ/mol

reactant: CN1OCSC=C=C1N
product: C/N=C(N)\C=C\SC=O
barrier: 110 ± 3 kJ/mol

reactant: CN1OCSC=C=C1N
product: C/N=C(\N)C1=CSCO1
barrier: 123 ± 9 kJ/mol

reactant: CN1OCSC=C=C1N
product: C/N=C(\N)C1=CS1.C=O
barrier: 131 ± 3 kJ/mol

reactant: CN1OCSC=C=C1N
product: CN1OCSC=CC1=N
barrier: 141 ± 3 kJ/mol

reactant: CN1OCSC=C=C1N
product: C[NH+]1OCSC=C=C1[NH-]
barrier: 192 ± 3 kJ/mol

reactant: CN1OCSC=C=C1N
product: C#CC(N)N(C)OC=S
barrier: 199 ± 3 kJ/mol

reactant: CN1OCSC=C=C1N
product: C#CC(=N)N(C)OCS
barrier: 226 ± 3 kJ/mol

reactant: CC(N)(P)N(CN)CCl
product: CC(=P)N(CN)CCl.N
barrier: 179 ± 3 kJ/mol

reactant: CC(N)(P)N(CN)CCl
product: CC1(N)PNCN1CCl.[H][H]
barrier: 264 ± 3 kJ/mol

reactant: CC(N)(P)N(CN)CCl
product: C=N.CC(N)(P)NCCl
barrier: 279 ± 3 kJ/mol

reactant: CC(N)(P)N(CN)CCl
product: C.NCN(CCl)C(N)=P
barrier: 369 ± 3 kJ/mol

reactant: C/C(=C/O)O/C=C(\S)Br
product: CC1(CO)OC=C(Br)S1
barrier: 115 ± 3 kJ/mol

reactant: C/C(=C/O)O/C=C(\S)Br
product: C[C@@]1(C=O)O[C@@H]1[C@@H](S)Br
barrier: 157 ± 3 kJ/mol

reactant: C/C(=C/O)O/C=C(\S)Br
product: CC(C=[OH+])O/C=C(\[S-])Br
barrier: 173 ± 9 kJ/mol

reactant: C/C(=C/O)O/C=C(\S)Br
product: C=C=CO.O=CC(S)Br
barrier: 276 ± 3 kJ/mol

reactant: C=C/C=C(/C)C(S)[SiH2]C
product: C[SiH2]C/C=C\C(C)=C/S
barrier: 154 ± 3 kJ/mol

reactant: C=C/C=C(/C)C(S)[SiH2]C
product: C[C@@H]1C=CC[Si@@H](C)[C@@H]1S
barrier: 234 ± 3 kJ/mol

reactant: C=C/C=C(/C)C(S)[SiH2]C
product: C=CC[C@@]1(C)S[C@H]1[SiH2]C
barrier: 238 ± 3 kJ/mol

reactant: C=C/C=C(/C)C(S)[SiH2]C
product: C=C/C=C(/C)C[SiH](C)S
barrier: 239 ± 3 kJ/mol

reactant: C=C/C=C(/C)C(S)[SiH2]C
product: C[SiH2]C1SCCC=C1C
barrier: 250 ± 3 kJ/mol

reactant: C=C/C=C(/C)C(S)[SiH2]C
product: C[SiH2][C@@H]1S[C@@H](C)C=C1C
barrier: 251 ± 3 kJ/mol

reactant: C=C/C=C(/C)C(S)[SiH2]C
product: C[SiH2]C/C=C/C(C)=C\S
barrier: 289 ± 3 kJ/mol